Loss of ketene: 4 computed examples (gas phase, electronic energies; products apart; closed-shell steps only; from a machine-learned potential, ±0.5 kcal/mol)

(reaction energy, barrier; kcal/mol)
C#CC(NC=S)C(=C)O → C=C=CNC=S.C=C=O: 12.1, 50.8
C=C(O)OC(=C)OC → C=C=O.COC(C)=O: -18.8, 20.0
CCCCC(CC=O)OC → C=C=O.CCCCCOC: 23.4, 72.2
CCOB(C)CC=O → C=C=O.CBOCC: 31.6, 52.0